[R]CC(=O)OC with formic acid (addition): calculated barriers against R (gas phase, electronic energies; relative to separate molecules; lowest routes found)

R = cyclobutyl: COC(=O)CC1CCC1.O=CO → COC(O)(CC1CCC1)OC=O

barrier, reaction energy (kcal/mol)
H: 12.8 ± 0.3, 3.5 ± 0.3
2-furyl: 12.9 ± 0.5, 2.5 ± 0.5
benzyl: 13.6 ± 0.6, 3.9 ± 0.6
tert-butyl: 13.6 ± 0.5, 5.9 ± 0.5
isopropyl: 13.7 ± 0.5, 5.1 ± 0.4
trimethylsilyl: 14.0 ± 0.8, 5.9 ± 0.8
methoxycarbonyl: 14.4 ± 0.5, 2.3 ± 0.5
cyanomethyl: 14.6 ± 0.8, 6.2 ± 0.8
chloromethyl: 14.8 ± 0.7, 3.9 ± 0.7
cyclobutyl: 15.0 ± 0.5, 5.2 ± 0.5
carbamoyl: 15.0 ± 0.8, 4.1 ± 0.8
propargyl: 16.5 ± 0.5, 3.7 ± 0.5
methylthio: 17.9 ± 0.7, 5.5 ± 0.7